Calculated reactions and barriers (gas phase, no zero-point energy; relative to separate molecules; closed-shell steps only; machine-learned potential, ±0.8 kcal/mol)

COC(C)(C)[CH3:3].FC(F)N[CH:2]=[CH2:1]>>COC(C)(C)[CH2:3][CH:2](NC(F)F)[CH3:1]
broken C3–H4; formed C1–H4, C2–C3
reaction energy -21 kcal/mol, barrier 86 kcal/mol

CC(C)(C)O[CH3:3].FC(F)N[CH:2]=[CH2:1]>>CC(C)(C)O[CH2:3][CH:2](NC(F)F)[CH3:1]
broken C3–H4; formed C1–H4, C2–C3
reaction energy -26 kcal/mol, barrier 88 kcal/mol